[R]CC(Br)C#CC (loss of hydrogen bromide): computed barriers for 5 substituents R (gas phase, electronic energies; products apart; lowest routes found; from a machine-learned potential, ±2 kJ/mol)

R = mercapto: CC#CC(Br)CS → Br.CC#C/C=C/S

R,barrier / kJ/mol,reaction energy / kJ/mol
acetyl,202,62
H,210,79
mercapto,215,70
amino,221,54
carboxymethyl,222,77